Calculated reactions, lowest barriers found (electronic energies, gas phase; products apart; machine-learned potential, ±1.4 kJ/mol)

From O=C[C@H](O)[C@@H](O)CF
→ O/C=C/O.O=CCF: ΔE = 140 kJ/mol, barrier 183 kJ/mol
→ O[C@H]1[C@@H](O)O[C@H]1CF: ΔE = 49 kJ/mol, barrier 225 kJ/mol
→ O[C@@H](CF)[C@H]1O[C@@H]1O: ΔE = 76 kJ/mol, barrier 242 kJ/mol
→ O/C=C/O.O/C=C\F: ΔE = 165 kJ/mol, barrier 278 kJ/mol
→ O.O=C/C(O)=C\CF: ΔE = 40 kJ/mol, barrier 282 kJ/mol
→ O/C=C(/O)C(O)CF: ΔE = 39 kJ/mol, barrier 316 kJ/mol


From CC[C@H](O)[C@@H](O)C=O
→ CCC=O.O/C=C\O: ΔE = 100 kJ/mol, barrier 159 kJ/mol
→ CC/C=C(/O)C=O.O: ΔE = 31 kJ/mol, barrier 268 kJ/mol
→ CCC(O)/C(O)=C\O: ΔE = 43 kJ/mol, barrier 310 kJ/mol
→ CC/C(O)=C\C=O.O: ΔE = 23 kJ/mol, barrier 331 kJ/mol
→ CCC(O)C=C=O.O: ΔE = 60 kJ/mol, barrier 363 kJ/mol


From O=C[C@H](O)[C@H](O)CO
→ O[C@@H]1[C@H](O)CO[C@H]1O: ΔE = -13 kJ/mol, barrier 165 kJ/mol
→ OC[C@H]1O[C@H](O)[C@@H]1O: ΔE = 47 kJ/mol, barrier 228 kJ/mol
→ O=CC(O)CO.[C-]#[O+].[H][H]: ΔE = 115 kJ/mol, barrier 279 kJ/mol
→ O/C=C(/O)C(O)CO: ΔE = 40 kJ/mol, barrier 317 kJ/mol
→ C=C(O)C(O)C=O.O: ΔE = 43 kJ/mol, barrier 318 kJ/mol
→ O=CCO.O=CCO: ΔE = 76 kJ/mol, barrier 400 kJ/mol
→ CO.O=CC(O)C=O: ΔE = 90 kJ/mol, barrier 435 kJ/mol
→ C=O.O=CC(O)CO: ΔE = 93 kJ/mol, barrier 449 kJ/mol